Computed reactions, easiest found (electronic energies, gas phase; reactants and products apart; closed-shell steps only; from a machine-learned potential)

Reactions of C1=NOCN1.NCOCl
1. Cl.NCON1C=NOC1; reaction energy -4.8 ± 0.6 kcal/mol   barrier 35.2 ± 2.1 kcal/mol
Reactions of CC/C=C(\CCC)C(C)=O
1. CCCC1(C(C)=O)CCC1; reaction energy 6.9 ± 0.4 kcal/mol   barrier 77.3 ± 2.0 kcal/mol
2. C=C(/C=C\C)C(C)=O.CC; reaction energy 24.2 ± 0.4 kcal/mol   barrier 83.3 ± 2.0 kcal/mol  (loss of ethane)
3. CCC[C@@H]1C(=O)C[C@H]1CC; reaction energy 6.0 ± 0.4 kcal/mol   barrier 84.3 ± 0.4 kcal/mol
4. CCC/C(=C(/C)O)C1CC1; reaction energy 22.5 ± 0.4 kcal/mol   barrier 100.0 ± 0.4 kcal/mol
Reactions of O=C=C=CCS
1. O=C=CC1CS1; reaction energy -15.2 ± 0.4 kcal/mol   barrier 25.9 ± 2.0 kcal/mol
2. C1=CSC1.[C-]#[O+]; reaction energy -11.5 ± 0.4 kcal/mol   barrier 46.6 ± 0.4 kcal/mol  (loss of carbon monoxide)
3. C#CC=O.C=S; reaction energy 32.2 ± 0.4 kcal/mol   barrier 48.9 ± 0.4 kcal/mol
4. O=C1C=CCS1; reaction energy -48.0 ± 0.4 kcal/mol   barrier 63.4 ± 0.4 kcal/mol
Reactions of CC(=C=N)C#N.F[C@@H]1CO[C@@H]1Br
1. CC(=C=N)C(=N)[C@]1(Br)OC[C@H]1F; reaction energy -14.3 ± 0.8 kcal/mol   barrier 73.9 ± 0.8 kcal/mol  (addition)
2. CC(=C=N)C(=N)[C@H]1O[C@H](Br)[C@@H]1F; reaction energy -14.9 ± 0.8 kcal/mol   barrier 78.1 ± 0.8 kcal/mol  (addition)
3. CC(=C=N)C(=N)[C@@]1(F)CO[C@@H]1Br; reaction energy -12.9 ± 0.8 kcal/mol   barrier 78.7 ± 0.8 kcal/mol  (addition)